Substituent effects on [R][CH+]c1ccccc1 (ring closure (ring of 5)), calculated (gas phase, no zero-point energy; closed-shell steps only; lowest routes found; ±0.5 kcal/mol)

R = formyl: O=C[CH+]c1ccccc1 → O=CC1[C+]2C=CC1C=C2

barrier, kcal/mol
C#CC[CH+]c1ccccc1 → C#CCC1[C+]2C=CC1C=C2: 81.9
CC(=O)[CH+]c1ccccc1 → CC(=O)C1[C+]2C=CC1C=C2: 78.9
ClC[CH+]c1ccccc1 → ClCC1[C+]2C=CC1C=C2: 81.2
O=C(O)[CH+]c1ccccc1 → O=C(O)C1[C+]2C=CC1C=C2: 78.3
O=C[CH+]c1ccccc1 → O=CC1[C+]2C=CC1C=C2: 75.1
OC[CH+]c1ccccc1 → OCC1[C+]2C=CC1C=C2: 86.7
N#CC[CH+]c1ccccc1 → N#CCC1[C+]2C=CC1C=C2: 78.5
FC(F)[CH+]c1ccccc1 → FC(F)C1[C+]2C=CC1C=C2: 77.8